Calculated reactions, lowest barriers found (gas phase, no zero-point energy; relative to separate molecules; closed-shell steps only)

{"reactant": "C1=CCC=C1.O=CC1CN1", "reactions_kcal_mol": [{"product": "O=C([C@@H]1C=CCC1)[C@H]1CN1", "reaction_energy": -26.2, "barrier": 42.4, "error": 0.7, "type": "addition"}, {"product": "O=C[C@@H]1CN1[C@H]1C=CCC1", "reaction_energy": -15.4, "barrier": 47.1, "error": 0.7, "type": "addition"}, {"product": "C1=CC(OCC2CN2)C=C1", "reaction_energy": 2.3, "barrier": 49.6, "error": 0.7, "type": "addition"}, {"product": "O=C[C@@]1([C@H]2C=CCC2)CN1", "reaction_energy": -22.2, "barrier": 52.8, "error": 0.7, "type": "addition"}, {"product": "O=CC1CN1C1CC=CC1", "reaction_energy": -15.9, "barrier": 54.1, "error": 0.7, "type": "addition"}, {"product": "O=C[C@@H]1N[C@H]1[C@@H]1C=CCC1", "reaction_energy": -22.6, "barrier": 59.2, "error": 0.7, "type": "addition"}, {"product": "O=C[C@@H]1C=C[C@H]([C@H]2CN2)C1", "reaction_energy": -18.6, "barrier": 68.5, "error": 0.8}]}

{"reactant": "C1=CCC=C1.FCC1CN1", "reactions_kcal_mol": [{"product": "FC[C@@]1([C@H]2C=CCC2)CN1", "reaction_energy": -22.7, "barrier": 53.5, "error": 0.7, "type": "addition"}, {"product": "FC[C@@]1([C@@H]2C=CCC2)CN1", "reaction_energy": -21.7, "barrier": 55.3, "error": 0.7, "type": "addition"}, {"product": "FC[C@@H]1N[C@@H]1[C@@H]1C=CCC1", "reaction_energy": -21.4, "barrier": 56.2, "error": 0.7, "type": "addition"}, {"product": "FC[C@@H]1N[C@@H]1[C@H]1C=CCC1", "reaction_energy": -19.4, "barrier": 56.4, "error": 0.7, "type": "addition"}, {"product": "FC[C@@H]1N[C@H]1[C@@H]1C=CCC1", "reaction_energy": -21.9, "barrier": 56.7, "error": 0.7, "type": "addition"}, {"product": "F[C@@H]([C@@H]1C=CCC1)[C@@H]1CN1", "reaction_energy": -22.3, "barrier": 58.0, "error": 2.1, "type": "addition"}, {"product": "FC[C@@H]1NC[C@@H]2C=C[C@H]1C2", "reaction_energy": -40.7, "barrier": 67.0, "error": 0.7}]}

{"reactant": "C1=CCC=C1.CS(=O)(=O)C1CN1", "reactions_kcal_mol": [{"product": "CS(=O)(OC1C=CCC1)=C1CN1", "reaction_energy": 46.7, "barrier": 65.1, "error": 0.8, "type": "addition"}, {"product": "C=S(=O)(OC1CC=CC1)C1CN1", "reaction_energy": 33.8, "barrier": 68.0, "error": 0.9, "type": "addition"}]}

{"reactant": "C1=CCC=C1.Nc1ccc(C2CN2)cc1", "reactions_kcal_mol": [{"product": "Nc1ccc([C@@]2([C@@H]3C=CCC3)CN2)cc1", "reaction_energy": -21.9, "barrier": 52.8, "error": 2.3, "type": "addition"}]}